Calculated relative energies of isomers, kJ/mol (electronic energies, gas phase; best shapes found; ±3 kJ/mol)

isomer,energy
O=C=Cc1ncco1,0
O=C=C=C=N/C=C\O,131
O=C=C=C/N=C\C=O,187
O=C1C#CN=CC1O,301

isomer,energy
C=C(/C=C/C1CCC1)NC(C)=O,0
C=C(/C=C/C1CCC1)/N=C(\C)O,40
CC(=O)/N=C1\CC1CC1CCC1,117

isomer,energy
CO[C@]1(C)S[C@]1(C)CO,0
CO[C@H]1COC[C@]1(C)S,3
C=C(OC)C(C)(S)CO,6

isomer,energy
CSC/C=[O+]/[B-](F)(F)F,0
C[O+](C1CS1)[B-](F)(F)F,71
C[O+](CC=S)[B-](F)(F)F,85
C=C(S)[O+](C)[B-](F)(F)F,86

isomer,energy
O=C=CC=C=CCCS,0
C#COC1CCSC1=C,34
C#COC(C#C)CCS,186
C#CC1CCSC[C]O1,223

isomer,energy
BrC1=C[C@H]2C[C@H]2CC1,0
C=C/C=C\C=C(/C)Br,33
C=CC/C=C/C(=C)Br,60
C=CCC1C=C(Br)C1,97
C=C(Br)[C@H]1C[C@@H]2C[C@@H]21,116
BrC1=C[C@H]2C[C@@H]2CC1,146